Isomers by computed energy, eV (gas phase, electronic energies; best shapes found; ±0.02 eV)

isomer,energy
C=C[C@@](N)(C#N)CS[C@@H](N)O,0.00
C=C[C@@]1(N)N=C1CS[C@@H](N)O,1.41
C=C[C@@]1(N)[C]N[C@](N)(O)SC1,1.47

---

isomer,energy
CCC(=S)C(C)=N,0.00
C=C(N)C(=S)CC,0.04
C=C(N)/C(S)=C/C,0.23
CCC1=C(N)CS1,0.32
C/C=C(/[S-])C(C)=[NH2+],0.62
CCC1(S)CC1=N,1.14
CC/C(S)=C1\CN1,1.42
[CH-]=C([NH3+])C(=S)CC,2.55

---

isomer,energy
COCB(F)CC=O,0.00
COB(CF)CC=O,0.10
COB(/C=C/O)CF,0.28
COB1C[C@@H](O)[C@@H]1F,0.74

---

isomer,energy
C[C@@]1(Cl)CSNC[C@@H]1Cl,0.00
CC1CNSCC1(Cl)Cl,0.14
C[C@@H](Cl)[C@@]1(Cl)CNSC1,0.19
CC(C=N)C(Cl)(Cl)CS,0.47
C=NSCC(Cl)(Cl)CC,0.83